Easiest reactions found, calculated (gas phase, electronic energies; products apart, ions in contact; closed-shell steps only)

product, barrier, reaction energy (kJ/mol)

Reactions of C[C@H]1C[C@@](O)([C@H](N)Cl)N(C)N1
C[C@H]1C[C@@](O)(C=N)N(C)N1.Cl	102 ± 3	77 ± 3
CC1CC(O)([C]N)[NH+](C)N1.[Cl-]	276 ± 3	171 ± 3
C=N[C@@](O)(C[C@H](C)N)[C@H](N)Cl	323 ± 3	-38 ± 3

* * *

Reactions of C[C@]12C[C@@]1(F)CS2
C=C1CSC1(C)F	192 ± 2	-50 ± 2
CC1=CC1(F)CS	249 ± 9	61 ± 2
C[C@@]1(F)C[C@]12CS2	330 ± 2	13 ± 2

* * *

Reactions of CCC=C=C=O
C#CC=O.C=C	248 ± 1	135 ± 1
C/C=C/C=C=O	264 ± 1	-67 ± 1
O=C=C1CCC1	298 ± 8	-14 ± 1
C/C=C/C#CO	327 ± 1	62 ± 1
OC1=C=CCC1	401 ± 1	100 ± 1

* * *

Reactions of C1=CN2CCCCC12
C1=C\CCCC/N=C/1	115 ± 2	-17 ± 2
C=CCCC1CC=N1	226 ± 2	17 ± 2

* * *

Reactions of CC1=C=C/C(=C/C=O)ON1
C#CC(C)=N.O=C=CC=O	12 ± 3	-157 ± 3
CC1=NOC2(CC=O)C=C12	292 ± 3	0 ± 3

* * *

Reactions of N#CCC1=NCCO1
N#C/C=C1/NCCO1	268 ± 2	22 ± 2
C/C=N\C(=O)CC#N	279 ± 2	0 ± 2
C#N.C=C1N=CCO1	367 ± 2	131 ± 2

* * *

Reactions of CB1CCCCS1
C=CCCSBC	199 ± 2	125 ± 2
C[BH-]1CCCC=[S+]1	236 ± 2	176 ± 2
CBCCCC=S	245 ± 2	211 ± 2
C=CCCB(C)S	354 ± 2	84 ± 2

* * *

Reactions of C=CC1OC/C1=C(/C)Cl
C/C(Cl)=C1\C=CCOC1	221 ± 9	-105 ± 3
C=C=C(C)Cl.C=CC=O	263 ± 3	67 ± 3
C=C=C/C(CO)=C(\C)Cl	309 ± 3	-3 ± 3
C#C.CC(Cl)C1=COC1	320 ± 3	185 ± 3